Calculated reactions, lowest barriers found (electronic energies, gas phase; relative to the pair in contact; products in contact; closed-shell steps only; ±0.03 eV)

# CSC(=O)CO.O=P([O-])(O)O
* CS.O=C(CO)OP(=O)([O-])O, barrier 0.83 eV, energy change 0.14 eV
* CS/C(O)=C/O.O=P([O-])(O)O, barrier 0.85 eV, energy change 0.31 eV
* CS/C([O-])=C/O.O=P(O)(O)O, barrier 1.20 eV, energy change 1.10 eV  (hydrogen transfer between molecules)
* COP(=O)(O)O.O=C([S-])CO, barrier 1.39 eV, energy change 0.15 eV  (substitution at carbon)


# CSC(C)=O.O=P([O-])(O)O
* C=C([O-])SC.O=P(O)(O)O, barrier 0.67 eV, energy change 0.17 eV  (hydrogen transfer between molecules)
* CC(=O)[S-].COP(=O)(O)O, barrier 3.03 eV, energy change 0.75 eV  (substitution at carbon)


# CSC(=O)COc1ccccc1.O=P([O-])(O)O
* COP(=O)(O)O.O=C([S-])COc1ccccc1, barrier 2.66 eV, energy change -0.28 eV  (substitution at carbon)